Loss of ethylene: 6 computed examples (gas phase, no zero-point energy; closed-shell steps only; from a machine-learned potential, ±0.6 kcal/mol)

(barrier; kcal/mol)
C=NC(CC)C(C)(C)O → C/N=C/C(C)(C)O.C=C: 52.2
CCN(O)C1=CCPNC1=O → C=C.O=C1NPCC/C1=N\O: 54.0
C=C(S)C#CC(=O)CC → C=C.C=C(S)C=C=C=O: 55.8
CCCC(C)=C(F)F → C=C.C=C(C)C(F)F: 60.7
CCOC(O)N1CNCS1 → C=C.OC(O)N1CNCS1: 73.4
C=COC(F)CCl → C=C.O=C(F)CCl: 95.5